Calculated reaction energies (gas phase, no zero-point energy; products apart; closed-shell steps only)

reaction, reaction energy (kJ/mol)
CCC(CC)CC(N)C#N -> CC[C@@H]1C[C@H](N)C(=N)[C@H]1C | -15 ± 3
CCC(CC)CC(N)C#N -> CCC(CC)CC1NC1=N | +146 ± 3
CCC(CC)CC(N)C#N -> CCC(C)CC.N#CC=N | +99 ± 3
C=NCC(C)C(=C)O -> CC1CNCCC1=O | -101 ± 2
C=NCC(C)C(=C)O -> C=NCC/C(O)=C/C | -3 ± 2
C=NCC(C)C(=C)O -> C=NCC/C(O)=C\C | +6 ± 2
C=NCC(C)C(=C)O -> CC1CN(C)CC1=O | -71 ± 2
C=NCC(C)C(=C)O -> C=CC(=C)O.C=NC | +108 ± 2
C=NCC(C)C(=C)O -> CC1=C(O)CCNC1 | -59 ± 2
CNC(C)CNS -> C/C=N/C.C=N.S | +103 ± 2
CNC(C)CNS -> C/C=N/C.CNS | +70 ± 2
CNC(C)CNS -> C.CNC1CNS1 | +86 ± 2
CNC(C)CNS -> CNC(CN)CS | -43 ± 2
CNC(C)CNS -> CCC(NC)NS | -12 ± 2
CNC(C)CNS -> C=NS.CCNC | +88 ± 2
C=C1C(=S)CCC1(C)C -> C=C1C(S)=CCC1(C)C | +5 ± 3
C=C1C(=S)CCC1(C)C -> C[C@@]12CCC(=S)[C@]1(C)C2 | +13 ± 3
C=C1C(=S)CCC1(C)C -> C=CC(C)(C)C(=C)C=S | +106 ± 3
C=C1C(=S)CCC1(C)C -> C=C1[C@@]2(C)CC[C@]1(S)C2 | +77 ± 3
C=CCOC1=CC1C -> C=CC[C@@H]1C(=O)[C@H]1C | -132 ± 1
C=CCOC1=CC1C -> C=CC[C@@H]1C(=O)[C@@H]1C | -129 ± 1
C=CCOC1=CC1C -> CC1=C[C@@]12OC[C@H]2C | -47 ± 1
C=CCOC1=CC1C -> C=C=C.CC1CC1=O | +16 ± 1
O=C1OCC[C@@H](F)[C@@H]1O -> O=CC(F)CCO.[C-]#[O+] | +99 ± 3
O=C1OCC[C@@H](F)[C@@H]1O -> F.O=C1OCCC=C1O | +18 ± 3
O=C1OCC[C@@H](F)[C@@H]1O -> F.O=CC1CCOC1=O | +13 ± 3
O=C1OCC[C@@H](F)[C@@H]1O -> C=C[C@@H](F)[C@H](O)C(=O)O | +29 ± 3
O=C1OCC[C@@H](F)[C@@H]1O -> O=C=C(O)C(F)CCO | +170 ± 3
O=C1OCC[C@@H](F)[C@@H]1O -> OC1=C(O)C(F)CCO1 | +74 ± 3
O=C1OCC[C@@H](F)[C@@H]1O -> O.O=C1C=C(F)CCO1 | +38 ± 3